Isomers by computed energy, kcal/mol (electronic energies, gas phase; best shapes found; from a machine-learned potential, ±0.6 kcal/mol)

isomer,energy
CCSSC(C(C)=O)C(C)C,0.0
CC(=O)CCSSCC(C)C,0.7
C=C(O)CCSSCC(C)C,12.3

---

isomer,energy
CC1=NNC(=O)C(C)(C)O1,0.0
CC1=NN=C(O)C(C)(C)O1,14.3
C/C(=N/N=C=O)OC(C)C,25.4
C[C@@H]1N=N[C@@]2(O)C[C@@]2(C)O1,54.8

---

isomer,energy
C/C(Cl)=N/C=S,0.0
C/C(Cl)=N\C=S,1.8
CC1(Cl)N=C1S,20.9
C[C@@]1(Cl)[C@@H]2SN21,40.6

---

isomer,energy
COCC1CCCSS1,0.0
C=CCSSCCOC,19.7
C=CCS(=S)CCOC,33.5

---

isomer,energy
COC(=O)CSSC,0.0
COC1(O)CSSC1,11.2
CO/C(O)=C/SSC,20.6
CO/C(O)=C\SSC,25.2

---

isomer,energy
CB1OCC(CN)O1,0.0
CB(O)OCCC=N,1.5
CB(O)OC/C=C/N,6.5
CB(O)O/C=C/CN,8.4
CBOCC(=O)CN,45.1
CBOC(C=O)CN,48.6